Computed reactions, easiest found (gas phase, electronic energies; reactants and products apart; from a machine-learned potential)

Start: CONC1=NCC1
→ C=NC(=C)NOC: energy change 5 ± 2 kJ/mol, Ea = 148 ± 2 kJ/mol
→ C=O.N=C1CCN1: energy change -120 ± 2 kJ/mol, Ea = 151 ± 2 kJ/mol
→ CCN=C=NOC: energy change -13 ± 2 kJ/mol, Ea = 359 ± 2 kJ/mol


Start: CC1=C(N)C2=NCC21
→ C=NC1=CC(C)=C1N: energy change -37 ± 2 kJ/mol, Ea = 103 ± 3 kJ/mol
→ C=C/C(C)=C(/N)C#N: energy change -284 ± 2 kJ/mol, Ea = 125 ± 2 kJ/mol
→ C[C@@H]1C(N)=C2N=C[C@H]21: energy change 17 ± 2 kJ/mol, Ea = 182 ± 2 kJ/mol
→ C[C@@]12C(=N)[C@@]13NC[C@@H]23: energy change 20 ± 2 kJ/mol, Ea = 218 ± 3 kJ/mol
→ CC(=C=N)C1C=NC1: energy change -113 ± 2 kJ/mol, Ea = 251 ± 9 kJ/mol


Start: CSN1CC1.FC1(F)CC1Br
→ CS[N+]1(CC(F)(F)[CH-]Br)CC1: energy change 105 ± 3 kJ/mol, Ea = 217 ± 9 kJ/mol